Calculated reactions, lowest barriers found (gas phase, no zero-point energy; reactants and products apart; closed-shell steps only; machine-learned potential)

Reactions of C=C=CCl.C=P(C)(C)C

| product | barrier (kcal/mol) | reaction energy (kcal/mol) |
|---|---|---|
| C=C=C(Cl)P(C)(C)(C)C | 13 ± 1 | -7 ± 1 |
| C=C1CP(C)(C)(C)C1Cl | 14 ± 1 | -30 ± 1 |

---

Reactions of C=COCN=C.S/C=N\CCCl

| product | barrier (kcal/mol) | reaction energy (kcal/mol) |
|---|---|---|
| C=NCOC(C)N(C=S)CCCl | 20 ± 1 | -33 ± 1 |
| C=NC[OH+][CH-]CN(C=S)CCCl | 63 ± 1 | 44 ± 1 |

---

Reactions of CSCP1CCC(=O)C(C)N1

| product | barrier (kcal/mol) | reaction energy (kcal/mol) |
|---|---|---|
| CC1[NH+]=P(C)(C[S-])CCC1=O | 61 ± 1 | 5 ± 1 |
| CSCP1CC[C@@]2(O)[C@H](C)N12 | 63 ± 1 | 20 ± 1 |
| CSCP1CC=C(O)C(C)N1 | 67 ± 1 | 9 ± 1 |
| CSCP1CCC(O)=C(C)N1 | 73 ± 1 | 6 ± 1 |
| C=CP(CSC)NC(C)C=O | 80 ± 1 | 25 ± 1 |
| C=CC(=O)CCP(N)CSC | 85 ± 1 | 13 ± 1 |
| C/C=N\P(CCC=O)CSC | 88 ± 2 | 21 ± 1 |

---

Reactions of CC1=C(C)[C@@H]2C[C@@H](C)[C@@H]2C1

| product | barrier (kcal/mol) | reaction energy (kcal/mol) |
|---|---|---|
| C=CC.CC1=C(C)CC=C1 | 67 ± 2 | 20 ± 1 |

---

Reactions of C#CCCNP.CN(C)CC=O

| product | barrier (kcal/mol) | reaction energy (kcal/mol) |
|---|---|---|
| CN(C)/C=C\O/C=C/CCNP | 42 ± 1 | -22 ± 1 |

---

Reactions of C=C=CCOC.CS

| product | barrier (kcal/mol) | reaction energy (kcal/mol) |
|---|---|---|
| C=C(CCOC)SC | 52 ± 1 | -36 ± 1 |
| COC/C=C(/C)CS | 76 ± 1 | -37 ± 1 |